Computed reactions and their energies (gas phase, electronic energies; relative to separate molecules; ±4 kJ/mol)

**CBC/C=C/C.CC1OC1=C=O**
1. C/C=C/CB(C)O/C=C1/OC1C; reaction energy -283 kJ/mol
2. CBC[C@H]1[C@H](C)C(=O)[C@@]12O[C@H]2C; reaction energy -211 kJ/mol